Isomers, calculated energies in kcal/mol (electronic energies, gas phase; best shapes found; from a machine-learned potential)

CC(C(=O)F)=C(F)F  0.0
COC(F)=C=C(F)F  52.4 ± 0.6
COC(F)(F)C#CF  60.2 ± 0.6
C=[O+][C-](F)C=C(F)F  82.4 ± 2.1

CCC1C=NCO1  0.0
C=NCC(=O)CC  3.5 ± 0.5
C/C=C1/CNCO1  5.0 ± 0.5
C=N/C=C(/O)CC  9.3 ± 0.5
C=NC/C(O)=C/C  11.7 ± 0.5
C=NC/C(O)=C\C  15.5 ± 0.5